Isomers by computed energy, kcal/mol (gas phase, electronic energies; best shapes found; machine-learned potential, ±0.6 kcal/mol)

CSC1=N[C@@H](F)CC[C@H]1C < CSC1=CCCC(F)N1C < CSC1(F)CCC=CN1C
0.0, 11.6, 12.8

CC(=S)N1CCNCC1 < C=CNCC/N=C(\C)S < C[C@@]1(S)[C@H]2CNCCN21 < C=C([S-])[NH+]1CCNCC1 < CC(=S)N1[CH-]C[NH2+]CC1
0.0, 21.1, 30.1, 32.5, 61.6